Computed reactions and their energies (gas phase, no zero-point energy; reactants and products apart; closed-shell steps only; machine-learned potential, ±0.6 kcal/mol)

reaction, reaction energy (kcal/mol)
CC1CCC=CN1C>>C=CCCC/C=N/C,16.0
CC1CCC=CN1C>>C=CCC/C=C\NC,20.6
CC1CCC=CN1C>>C/C=C/CC/C=N/C,13.6
CC1CCC=CN1C>>C/C=C\CC/C=N/C,14.7
CC1CCC=CN1C>>C=CCN(C)C(=C)C,21.9
CC(=O)ONC(=O)O>>CC(=O)ON=C(O)O,13.0
CC(=O)ONC(=O)O>>CC1(O)ON=C(O)O1,19.0
CC(=O)ONC(=O)O>>CC(=O)ON.O=C=O,-3.3
CC(=O)ONC(=O)O>>CC(=O)OC(=O)NO,11.6
CC(=O)ONC(=O)O>>CC(=O)ON=C=O.O,29.1
CC(=O)ONC(=O)O>>C=C1ONC(O)(O)O1,36.4
C/C(O)=C\ON.C=C(O)C=S>>CC(O)(CON)CC(=O)C=S,-25.0
C/C(O)=C\ON.C=C(O)C=S>>C/C(O)=C/SNO/C=C(\C)O,-16.1
C/C=C(/C)BS>>CCC1(C)BS1,6.7
C/C=C(/C)BS>>C[C@H]1B(S)[C@H]1C,14.9
C/C=C(/C)BS>>C[C@H]1B(S)[C@@H]1C,14.1
C/C=C(/C)BS>>C=C(BS)CC,-1.1
C/C=C(/C)BS>>C/C=C/CBS,1.1
CC1(Cl)C(Cl)=CN1N>>C/C(Cl)=C(Cl)\C=N\N,-18.8
CC1(Cl)C(Cl)=CN1N>>C/C(Cl)=C(Cl)/C=N/N,-20.7
CC1(Cl)C(Cl)=CN1N>>C[C@]1(Cl)[C@H](Cl)C=[N+]1[NH-],3.4
C=CC(C)(Br)N=C=C(C)CC>>CCC(C)(C#N)C/C=C(/C)Br,-30.6
C=CC(C)(Br)N=C=C(C)CC>>CCC(C)(C#N)C/C=C(\C)Br,-28.6
CC(C)(C)N(CO)C(=O)O>>C=O.CC(C)(C)N=C(O)O,35.2
CC(C)(C)N(CO)C(=O)O>>C=O.CC(C)(C)NC(=O)O,13.8
CC(C)(C)N(CO)C(=O)O>>CC(C)(C)N1COC1(O)O,30.1
CC(C)(C)N(CO)C(=O)O>>C=C(C)C.OCN=C(O)O,34.3
CC(C)(C)N(CO)C(=O)O>>CC(C)(C)/N=C(\O)OCO,21.6
CC(C)(C)N(CO)C(=O)O>>C=NC(C)(C)C.O=C(O)O,16.4
CCNOSOC#CCS>>CC[NH+]([O-])SOC#CCS,20.1
CCNOSOC#CCS>>CCN1OSO/C1=C/CS,-35.3
C=NC(NN)=C(C)C>>CC1(C)CN=C1NN,-7.5
C=NC(NN)=C(C)C>>C=C(C)/C(=N\C)NN,-8.2
C=NC(NN)=C(C)C>>C=NC(=N)C(=C)C.N,-14.6
O=C(O)Nc1ccc(Cl)cc1>>Nc1ccc(Cl)cc1.O=C=O,1.3
O=C(O)Nc1ccc(Cl)cc1>>OC(O)=Nc1ccc(Cl)cc1,18.2
O=C(O)Nc1ccc(Cl)cc1>>O.O=C=Nc1ccc(Cl)cc1,23.8
O=C(O)Nc1ccc(Cl)cc1>>O=C(O)/N=C1\C=CC(Cl)=CC1,34.5
O=C(O)Nc1ccc(Cl)cc1>>O=C(O)/N=C1/C=CC(Cl)=CC1,33.4
O=C(O)Nc1ccc(Cl)cc1>>O[C@H]1N=C2C=CC(Cl)=C[C@H]2O1,52.4
NN=C=S.O=C1COC1Cl>>[O-][C@]1(NN=C=S)C[OH+][C@@H]1Cl,44.5
CC[C@H]1CC[C@](C)(CC)N1>>CC.CCC1CCC(C)=N1,9.9